N#Cc1ccc(C(F)(F)F)cc1 with 8 partners: lowest calculated barriers found (gas phase, no zero-point energy; relative to separate molecules; closed-shell steps only; machine-learned potential, ±4 kJ/mol)

| partner | products | barrier (kJ/mol) | reaction energy (kJ/mol) |
|---|---|---|---|
| nitrone | CN1CN=C(c2ccc(C(F)(F)F)cc2)O1 | 51 | -108 |
| hydrazine | N=C(NN)c1ccc(C(F)(F)F)cc1 | 199 | -74 |
| hydroxyborane | N#CC1=CCC(C(F)(F)F)=CC1BO | 188 | -11 |
| methylborane | CB[C@H]1C=C(C(F)(F)F)C=C[C@@H]1C#N | 96 | 6 |
| hydrogen cyanide | N#CC1=C[C@H]2C=N[C@@H]1C=C2C(F)(F)F | 184 | 88 |
| vinyl alcohol | N#CC1=C[C@H](CC=O)[C@@H](C(F)(F)F)C=C1 | 184 | 6 |
| trimethylamine | C/N=C(/c1ccc(C(F)(F)F)cc1)N(C)C | 318 | -25 |
| methanol | COC(=N)c1ccc(C(F)(F)F)cc1 | 211 | -59 |